Calculated reactions, lowest barriers found (electronic energies, gas phase; relative to separate molecules; products apart, ions in contact; closed-shell steps only; from a machine-learned potential)

Reactant: C=C(N)[C@@H]1[C@@H](C)[C@H]1Br
Product: C=C(N)/C=C/C(C)Br
Reaction energy: -11.4 ± 0.6 kcal/mol
Barrier: 41.6 ± 2.1 kcal/mol

Reactant: C=C(N)[C@@H]1[C@@H](C)[C@H]1Br
Product: C=CC(Br)/C=C(\C)N
Reaction energy: -7.1 ± 0.6 kcal/mol
Barrier: 54.0 ± 2.1 kcal/mol

Reactant: C=C(N)[C@@H]1[C@@H](C)[C@H]1Br
Product: C/C(N)=C\C(C)=C\Br
Reaction energy: -9.6 ± 0.6 kcal/mol
Barrier: 58.8 ± 2.1 kcal/mol

Reactant: C=C(N)[C@@H]1[C@@H](C)[C@H]1Br
Product: Br.C=C(N)C1=CC1C
Reaction energy: 40.5 ± 0.6 kcal/mol
Barrier: 75.9 ± 0.6 kcal/mol

---

Reactant: NC1(C=O)CO1.OC(F)Br
Product: O=CF.[Br-].[NH2+]=C(C=O)CO
Reaction energy: -25.2 ± 0.7 kcal/mol
Barrier: -5.0 ± 0.7 kcal/mol

---

Reactant: CCC#C[Si](C)(Cl)CC
Product: CC[Si@@](C)(Cl)C1=C[C@@H]1C
Reaction energy: 24.4 ± 0.6 kcal/mol
Barrier: 65.8 ± 0.6 kcal/mol

Reactant: CCC#C[Si](C)(Cl)CC
Product: CCC1=C[Si](C)(Cl)CC1
Reaction energy: -21.8 ± 0.6 kcal/mol
Barrier: 83.7 ± 2.1 kcal/mol

Reactant: CCC#C[Si](C)(Cl)CC
Product: C=[Si](Cl)C#CCC.CC
Reaction energy: 57.9 ± 0.6 kcal/mol
Barrier: 94.6 ± 0.6 kcal/mol

Reactant: CCC#C[Si](C)(Cl)CC
Product: C.C/C=[Si](\Cl)C#CCC
Reaction energy: 56.4 ± 0.6 kcal/mol
Barrier: 96.8 ± 0.6 kcal/mol

Reactant: CCC#C[Si](C)(Cl)CC
Product: C#CCC.C/C=[Si](\C)Cl
Reaction energy: 66.6 ± 0.6 kcal/mol
Barrier: 97.3 ± 0.6 kcal/mol

Reactant: CCC#C[Si](C)(Cl)CC
Product: C#C[Si](C)(Cl)CC.C=C
Reaction energy: 31.5 ± 0.6 kcal/mol
Barrier: 112.8 ± 0.6 kcal/mol

---

Reactant: C=C[C@@H]1C[C@@H]1N(C)[SiH3]
Product: C[C@@H]1[SiH2]N(C)[C@H]2C[C@@H]12
Reaction energy: -21.6 ± 0.6 kcal/mol
Barrier: 52.8 ± 0.6 kcal/mol

Reactant: C=C[C@@H]1C[C@@H]1N(C)[SiH3]
Product: C=C/C=C\CN(C)[SiH3]
Reaction energy: -6.4 ± 0.6 kcal/mol
Barrier: 57.7 ± 0.6 kcal/mol

Reactant: C=C[C@@H]1C[C@@H]1N(C)[SiH3]
Product: C=CC/C=C/N(C)[SiH3]
Reaction energy: -9.3 ± 0.6 kcal/mol
Barrier: 60.5 ± 2.1 kcal/mol

Reactant: C=C[C@@H]1C[C@@H]1N(C)[SiH3]
Product: C=C/C=C(/C)N(C)[SiH3]
Reaction energy: -12.4 ± 0.6 kcal/mol
Barrier: 61.6 ± 2.1 kcal/mol

Reactant: C=C[C@@H]1C[C@@H]1N(C)[SiH3]
Product: C=CC1[CH-]C1[NH+](C)[SiH3]
Reaction energy: 71.2 ± 0.6 kcal/mol
Barrier: 75.6 ± 0.6 kcal/mol

---

Reactant: N#CC1C[SiH2]1.N=CCOCO
Product: N=C(N/C=C/OCO)C1C[SiH2]1
Reaction energy: -7.1 ± 0.8 kcal/mol
Barrier: 40.0 ± 0.8 kcal/mol

Reactant: N#CC1C[SiH2]1.N=CCOCO
Product: N=C(/N=C/COCO)C1C[SiH2]1
Reaction energy: -7.0 ± 0.8 kcal/mol
Barrier: 54.2 ± 0.8 kcal/mol

Reactant: N#CC1C[SiH2]1.N=CCOCO
Product: N=CCOCOC(=N)C1C[SiH2]1
Reaction energy: -4.5 ± 0.8 kcal/mol
Barrier: 56.0 ± 0.8 kcal/mol

---

Reactant: C[C@@H]1CCO[C@H](N)O1
Product: CC(O)CCOC=N
Reaction energy: 4.1 ± 0.6 kcal/mol
Barrier: 56.1 ± 0.6 kcal/mol

Reactant: C[C@@H]1CCO[C@H](N)O1
Product: CC(CCO)OC=N
Reaction energy: 4.3 ± 0.6 kcal/mol
Barrier: 56.4 ± 0.6 kcal/mol

---

Reactant: CC(=O)C[C@@](S)(Cl)[C@H]1CC1=O
Product: CC(=O)CC(=S)C1CC1=O.Cl
Reaction energy: 9.5 ± 0.8 kcal/mol
Barrier: 43.0 ± 0.8 kcal/mol

Reactant: CC(=O)C[C@@](S)(Cl)[C@H]1CC1=O
Product: C=CC(S)(Cl)CC(C)=O.[C-]#[O+]
Reaction energy: -17.1 ± 0.8 kcal/mol
Barrier: 45.2 ± 2.2 kcal/mol

Reactant: CC(=O)C[C@@](S)(Cl)[C@H]1CC1=O
Product: CC(=O)C/C(S)=C1\CC1=O.Cl
Reaction energy: 19.9 ± 0.8 kcal/mol
Barrier: 45.3 ± 0.8 kcal/mol

Reactant: CC(=O)C[C@@](S)(Cl)[C@H]1CC1=O
Product: CC(=O)C[C@]1(Cl)SC(=O)[C@@H]1C
Reaction energy: -39.8 ± 0.8 kcal/mol
Barrier: 48.0 ± 0.8 kcal/mol

Reactant: CC(=O)C[C@@](S)(Cl)[C@H]1CC1=O
Product: C[C@@]1(O)C[C@@](S)(Cl)C2=C(C2)O1
Reaction energy: 27.8 ± 0.8 kcal/mol
Barrier: 54.2 ± 0.8 kcal/mol

Reactant: CC(=O)C[C@@](S)(Cl)[C@H]1CC1=O
Product: CC(=O)CC1(Cl)CCC(=O)S1
Reaction energy: -51.1 ± 0.8 kcal/mol
Barrier: 55.6 ± 0.8 kcal/mol

Reactant: CC(=O)C[C@@](S)(Cl)[C@H]1CC1=O
Product: CC(=O)CC(=S)Cl.OC1=CC1
Reaction energy: 42.8 ± 0.8 kcal/mol
Barrier: 57.9 ± 0.8 kcal/mol

Reactant: CC(=O)C[C@@](S)(Cl)[C@H]1CC1=O
Product: CC(=O)CC(=S)CC=C=O.Cl
Reaction energy: -6.9 ± 0.8 kcal/mol
Barrier: 61.6 ± 0.8 kcal/mol

---

Reactant: ClC1=C2CC12Br.NN(O)COO
Product: NN(O)CO.O=C1CC(Br)=C1Cl
Reaction energy: -123.7 ± 0.9 kcal/mol
Barrier: 6.3 ± 0.8 kcal/mol

---

Reactant: CC(P)/N=C(\Br)C(=O)Cl
Product: CC1PN1/C(Br)=C(\O)Cl
Reaction energy: 23.4 ± 0.6 kcal/mol
Barrier: 53.8 ± 0.6 kcal/mol

Reactant: CC(P)/N=C(\Br)C(=O)Cl
Product: C[C@@H]1PN1[C@@H](Br)C(=O)Cl
Reaction energy: 1.3 ± 0.6 kcal/mol
Barrier: 63.6 ± 0.7 kcal/mol

Reactant: CC(P)/N=C(\Br)C(=O)Cl
Product: Br.CC1N=C(C(=O)Cl)P1
Reaction energy: 15.6 ± 0.7 kcal/mol
Barrier: 67.6 ± 0.6 kcal/mol

---

Reactant: C=C(Br)/C=N/N.OCC1=NOO1
Product: [NH2+]=N/C=C(/Br)CO/N=C(\[O-])CO
Reaction energy: -47.0 ± 2.4 kcal/mol
Barrier: 11.9 ± 0.9 kcal/mol

Reactant: C=C(Br)/C=N/N.OCC1=NOO1
Product: C=C(Br)[C@@H](N=N)[C@]1(CO)NOO1
Reaction energy: 2.6 ± 0.8 kcal/mol
Barrier: 39.3 ± 0.9 kcal/mol

---

Reactant: N#CC(=N)O
Product: N#CC(N)=O
Reaction energy: -11.6 ± 0.3 kcal/mol
Barrier: 37.1 ± 0.4 kcal/mol

Reactant: N#CC(=N)O
Product: C#N.N=C=O
Reaction energy: 0.8 ± 0.4 kcal/mol
Barrier: 64.0 ± 0.4 kcal/mol

Reactant: N#CC(=N)O
Product: N#CC#N.O
Reaction energy: 13.9 ± 0.3 kcal/mol
Barrier: 69.8 ± 0.3 kcal/mol

Reactant: N#CC(=N)O
Product: N=C1N=C1O
Reaction energy: 41.7 ± 0.3 kcal/mol
Barrier: 95.9 ± 0.4 kcal/mol

---

Reactant: C[C@@]1(CON)C[C@@H](O)O1
Product: CC(O)(CC=O)CON
Reaction energy: -9.8 ± 0.6 kcal/mol
Barrier: 41.5 ± 0.6 kcal/mol

Reactant: C[C@@]1(CON)C[C@@H](O)O1
Product: CC(C)(CON)OC=O
Reaction energy: -19.9 ± 0.6 kcal/mol
Barrier: 78.5 ± 0.6 kcal/mol